Calculated reactions and barriers (electronic energies, gas phase; reactants and products apart)

CC(O)(N1OS1)[C:2](=O)[Cl:3].N/C=C(\Cl)C[SH:1] → CC(O)(N1OS1)[C:2](=O)[S:1]C/C(Cl)=C/N.[ClH:3] (exchange): broken S1-H4, C2-Cl3; formed S1-C2, H4-Cl3; Ea = 29.4 ± 1.1 kcal/mol, reaction energy -11.0 ± 1.1 kcal/mol

CC(O)(N1OS1)[C:3](Cl)=[O:4].N/[CH:1]=C(\Cl)[CH2:2]S → C[C@](O)(N1OS1)[C@:3](Cl)([C@@H:1](N)/C(Cl)=[CH:2]\S)[OH:4] (addition): broken C2-H5; formed C1-C3, H5-O4; Ea = 34.4 ± 1.1 kcal/mol, reaction energy -2.6 ± 1.1 kcal/mol

CC(O)(N1OS1)[C:2](Cl)=[O:3].N/C=C(\Cl)C[SH:1] → C[C@](O)(N1OS1)[C@:2](Cl)([S:1]C/C(Cl)=C/N)[OH:3] (addition): broken S1-H4; formed S1-C2, H4-O3; Ea = 39.0 ± 1.1 kcal/mol, reaction energy -5.6 ± 1.1 kcal/mol

CC(C(=O)Cl)(N1OS1)[OH:3].N/[CH:1]=[C:2](\Cl)CS → C[C@@](C(=O)Cl)(N1OS1)[O:3][C@@:2](Cl)(CS)[CH2:1]N (addition): broken O3-H4; formed C1-H4, C2-O3; Ea = 57.0 ± 1.1 kcal/mol, reaction energy -3.9 ± 1.1 kcal/mol


C=NC1([SH:1])CC1.CO[C:3](CP)=[CH2:2] → C=NC1([S:1][C:3](CP)(OC)[CH3:2])CC1 (addition): broken S1-H4; formed S1-C3, H4-C2; Ea = 36.7 ± 0.8 kcal/mol, reaction energy -18.6 ± 0.8 kcal/mol

C=NC1([SH:1])CC1.CO[C:3](CP)=[CH2:2] → C=NC1([S:1][CH2:2][CH:3](CP)OC)CC1 (addition): broken S1-H4; formed S1-C2, H4-C3; Ea = 69.8 ± 0.8 kcal/mol, reaction energy -12.9 ± 0.8 kcal/mol

C=NC1(S)C[CH2:1]1.CO[C:3](CP)=[CH2:2] → C=N[C@]1(S)C[C@@H:1]1[C@@:3](CP)(OC)[CH3:2] (addition): broken C1-H4; formed C1-C3, H4-C2; Ea = 86.6 ± 0.8 kcal/mol, reaction energy -16.6 ± 0.8 kcal/mol


CO[CH:1]([SH:2])[O:3]C#[C:4]CN → CO[CH:1]=[S:2].NC[CH:4]=C=[O:3] (fragmentation): broken C1-O3, S2-H5; formed C4-H5; Ea = 19.6 ± 0.6 kcal/mol, reaction energy -27.3 ± 0.6 kcal/mol

CO[CH:1]([SH:2])[O:3]C#CCN → CO[CH:1]=[S:2].NCC#C[OH:3] (fragmentation): broken C1-O3, S2-H4; formed O3-H4; Ea = 37.1 ± 0.6 kcal/mol, reaction energy 3.3 ± 0.6 kcal/mol

COC(S)O[C:1]#CC[NH2:2] → COC(S)O[C:1]1=[C-]C[NH2+:2]1 (ring closure (ring of 4)): formed C1-N2; Ea = 47.9 ± 0.6 kcal/mol, reaction energy 42.4 ± 0.6 kcal/mol


CC([CH2:2][PH:1]C#[CH:3])=[CH2:4] → CC(=[CH2:2])[CH2:4][CH:3]=C=[PH:1] ([3,3] sigmatropic shift): broken P1-C2; formed C3-C4; Ea = 25.0 ± 0.5 kcal/mol, reaction energy -1.7 ± 0.5 kcal/mol

C#C[PH:1]C[C:2](C)=[CH2:3] → C#C[P:1]1C[C:2]1(C)[CH3:3] (rearrangement): broken P1-H4; formed P1-C2, C3-H4; Ea = 52.9 ± 2.1 kcal/mol, reaction energy -5.0 ± 0.5 kcal/mol